Isomers, calculated energies in kcal/mol (gas phase, electronic energies; best shapes found; machine-learned potential, ±0.6 kcal/mol)

| isomer | energy |
|---|---|
| O/C=C\C(CCS)=N\S | 0 |
| O=CC/C(CCS)=N/S | 2 |
| O/C=C/C(CCS)=N/S | 6 |
| OC1CC(CCS)=[N+]1[S-] | 13 |
| OC1C=C(CCS)N1S | 24 |